Isomers, calculated energies in kcal/mol (gas phase, no zero-point energy; best shapes found; ±0.6 kcal/mol)

CC(=O)C(O)CC(C)C < CC(C)(C)C(C)(O)C=O < CC(=O)C(C)(C)CCO < CC(O)C(C)(C)CC=O < CC1(C)C[C@H](O)[C@@]1(C)O
0.0, 4.6, 5.2, 7.8, 15.2

O=C1CC=CCP1Cl < O=C1C[C@H]2C[C@H]2P1Cl < OC1=C[C@H]2C[C@H]2P1Cl < O=C=C[C@H]1C[C@H]1PCl < C=C(O)P(Cl)C1C=C1 < O/C(CC1C=C1)=P/Cl
0.0, 6.3, 13.2, 30.2, 59.4, 62.2

CN(C=O)C(=O)C(=O)F < CN1O[C@]2(F)C(=O)O[C@H]12 < CN(C=O)OC(F)=C=O
0.0, 80.1, 91.7

CN1C2CNCCP21 < C/N=C1/CNCCP1 < CNC1C=NCCP1 < CN1C=NCCPC1 < CNC1C=PCCN1 < C=NC1CNCCP1 < CN1[C@H]2NCCP[C@H]21
0.0, 0.4, 2.4, 2.6, 2.9, 3.9, 13.6